Isomers, calculated energies in kJ/mol (gas phase, electronic energies; best shapes found; machine-learned potential)

CC(S)(C#CCl)N(O)C=S < CC(S)(C#CCl)NOC=S < C[C@@](S)(C#CCl)N1O[C@@H]1S
0, 34 ± 3, 87 ± 3

C=C(Cl)C1=C(C)CCC1(C)C < C=C1CCC(C)(C)/C1=C(/C)Cl < C=C(Cl)[C@@]12C[C@@H]1CCC2(C)C < C=C1CCC(C)(C)[C@@]12C[C@H]2Cl < C/C(Cl)=C1/C(C)(C)[C@@H]2C[C@]12C
0, 11 ± 3, 37 ± 3, 54 ± 3, 111 ± 3

C/C(C=O)=C/O < C/C=C\OC=O < C/C(C=O)=C\O < CC(C=O)C=O < O[C@@H]1O[C@@H]2C[C@H]12
0, 11 ± 1, 15 ± 1, 23 ± 1, 164 ± 1

C[SiH]1OC(CCF)=CS1 < FCCC1=CSC[SiH2]O1 < [O-][Si@@H]1C[S+]=C[C@@H]1CCF < O[SiH2]CSC=C=CCF < FCCC1C=[S+]C[SiH-]O1
0, 114 ± 3, 211 ± 3, 226 ± 3, 321 ± 9

CC1=CCC([Si](C)(C)C)=CO1 < CC#CCC(C=O)[Si](C)(C)C < C=C=C(C)O/C=C/[Si](C)(C)C
0, 94 ± 3, 165 ± 3

CSCPN < CSPCN < C=[PH](N)SC < CS[P-]C[NH3+]
0, 5 ± 1, 55 ± 2, 128 ± 2